Easiest reactions found, calculated (electronic energies, gas phase; reactants and products apart; closed-shell steps only)

reaction, barrier, reaction energy (kJ/mol)
O=C(F)C1=CON1>>N=C(C=O)C(=O)F  79 ± 2  -216 ± 2
O=C(F)C1=CON1>>O=CC1=C(F)ON1  166 ± 4  73 ± 2
O=C(F)C1=CON1>>O=C=C(C=O)NF  203 ± 3  27 ± 2
C[BH2-][O+](C)Cc1ccc(C(F)(F)F)cc1>>C.CBOCc1ccc(C(F)(F)F)cc1  265 ± 4  -174 ± 4
CC1(C)CC=C1C=O>>C=CC(C=O)=C(C)C  160 ± 1  -24 ± 1
CC1(C)CC=C1C=O>>C.CC1=CC=C1C=O  404 ± 9  215 ± 1
C/N=C(/C(F)CO)N(C)C>>CN[C@@]1(N(C)C)OC[C@H]1F  160 ± 3  47 ± 3
C/N=C(/C(F)CO)N(C)C>>C/N=C(/C=C/O)N(C)C.F  283 ± 3  45 ± 3
C/N=C(/C(F)CO)N(C)C>>C.C=N/C(=N/C)C(F)CO  316 ± 3  62 ± 3
C/N=C(/C(F)CO)N(C)C>>CN=C=C(F)CO.CNC  317 ± 3  181 ± 3
CC1(C)CP1F.CC1=C(O)C1O>>CC1(C)CP(F)[C@@]2(O)[C@H](O)[C@@]12C  208 ± 9  -253 ± 4
C/C=C1/[C@@H](N)[C@@H](O)[C@H]1F>>CC/C(=C\F)C(N)C=O  217 ± 3  -45 ± 3
C/C=C1/[C@@H](N)[C@@H](O)[C@H]1F>>C=CC1=C[C@H](O)[C@@H]1N.F  252 ± 4  47 ± 3
CO[C@@H]1NCP(C)[C@@H]1N>>CO.CP1CN=CC1N  209 ± 3  54 ± 3
OCC1=COC=C(Cl)C1>>OC[C@@H]1C=C(Cl)[C@@H]2O[C@H]12  333 ± 3  57 ± 3
OCC1=COC=C(Cl)C1>>C=O.ClC1=COC=CC1  337 ± 3  84 ± 3
OCC1=COC=C(Cl)C1>>OCC1=C[C@@H](Cl)[C@H]2O[C@@H]12  339 ± 3  56 ± 3
OCC1=COC=C(Cl)C1>>O/C=C1/C[C@@H](Cl)[C@H]2O[C@@H]12  355 ± 3  30 ± 3
OCC1=COC=C(Cl)C1>>OCC1=COC(Cl)C=C1  400 ± 3  -15 ± 3
OCC1=COC=C(Cl)C1>>ClC12COC=C(CO1)C2  408 ± 3  120 ± 3
CC1C(N)=C(Br)N1N>>C/C=C(N)/C(Br)=N/N  79 ± 2  -114 ± 2
CC1C(N)=C(Br)N1N>>CC1N=C(Br)C1(N)N  206 ± 9  -123 ± 2
CC1C(N)=C(Br)N1N>>CC1N=C(Br)C1=N.N  288 ± 2  -53 ± 2
C/C(=C/O)[C@@H]1O[C@]1(N)O>>C/C(C=O)=C/C(N)(O)O  72 ± 3  -68 ± 3
C/C(=C/O)[C@@H]1O[C@]1(N)O>>C/C(=C/O)C(O)C(N)=O  87 ± 3  -121 ± 3
C/C(=C/O)[C@@H]1O[C@]1(N)O>>C/C(=C/O)C(O)C(=N)O  90 ± 3  -74 ± 3
C/C(=C/O)[C@@H]1O[C@]1(N)O>>C/C(C=O)=C/C(N)=O.O  103 ± 3  -99 ± 3
C/C(=C/O)[C@@H]1O[C@]1(N)O>>C/C(=C/O)C1OC1=O.N  157 ± 3  46 ± 3
CCS/C(=C(\C)O)C(C)C>>C=C.CC(C)C(=S)C(C)O  211 ± 3  97 ± 3
CCS/C(=C(\C)O)C(C)C>>C=C(O)C(=S)C(C)C.CC  270 ± 9  54 ± 3
CCS/C(=C(\C)O)C(C)C>>C.CCSC(=C=O)C(C)C  375 ± 3  54 ± 3
CCO[C@@H](NC)[C@H](C)Cl>>C/N=C\C(C)Cl.CCO  249 ± 3  77 ± 3
CCO[C@@H](NC)[C@H](C)Cl>>CC.CNC(=O)C(C)Cl  363 ± 3  -66 ± 3